Calculated barriers (electronic energies, gas phase; relative to separate molecules; ±1 kcal/mol)

reactant: CO[CH:4]=[CH2:3].C[Si](C)(Cl)C[c:1]1cc[cH:2]s1
product: CO[C@H:4]1[C@:1]2(C[Si](C)(C)Cl)C=C[C@@H:2](S2)[CH2:3]1
bonds: formed C1–C4, C2–C3
barrier: 36.4 kcal/mol